Isomers, calculated energies in kcal/mol (gas phase, no zero-point energy; best shapes found; machine-learned potential, ±0.2 kcal/mol)

OC1=CCCC1 < OC1C=CCC1 < C=CCCC=O < C[C@@H]1C[C@H]1C=O < C[C@@H]1C[C@@H]1C=O < C=CC/C=C/O < C=C[C@@H]1C[C@H]1O < CC1C/C1=C\O < C[C@@H]1C[C@@H]1[C]O
0.0, 3.7, 11.6, 12.9, 14.0, 20.1, 29.4, 34.0, 62.2